Computed reactions, easiest found (electronic energies, gas phase; reactants and products apart; closed-shell steps only; from a machine-learned potential)

OC(O)(CCl)C(F)F
  O.O=C(CCl)C(F)F   Ea = 2.05 ± 0.02 eV, ΔE = +0.67 ± 0.02 eV
  Cl.O=C(CO)C(F)F   Ea = 2.68 ± 0.02 eV, ΔE = +0.76 ± 0.02 eV
  F.O[C@]1(CCl)O[C@H]1F   Ea = 2.92 ± 0.02 eV, ΔE = +1.19 ± 0.02 eV
  O.O/C(=C\Cl)C(F)F   Ea = 3.10 ± 0.02 eV, ΔE = +0.81 ± 0.02 eV
  Cl.OC1(C(F)F)CO1   Ea = 3.28 ± 0.03 eV, ΔE = +1.43 ± 0.02 eV
  F.O=C(O)C(F)CCl   Ea = 3.34 ± 0.02 eV, ΔE = -0.13 ± 0.02 eV
  CCl.O=C(O)C(F)F   Ea = 3.61 ± 0.02 eV, ΔE = +0.29 ± 0.02 eV
  O.OC(CCl)=C(F)F   Ea = 3.71 ± 0.02 eV, ΔE = +1.22 ± 0.02 eV


COCCC(O)(O)S(C)=O
  COCCC(=O)O.CSO   Ea = 0.49 ± 0.03 eV, ΔE = -0.07 ± 0.03 eV
  COCCC(=O)S(C)=O.O   Ea = 2.01 ± 0.03 eV, ΔE = +0.67 ± 0.03 eV
  [CH2-][S+](O)C(O)(O)CCOC   Ea = 2.27 ± 0.03 eV, ΔE = +1.29 ± 0.03 eV
  C=CC(O)(O)S(C)=O.CO   Ea = 3.08 ± 0.03 eV, ΔE = +0.89 ± 0.03 eV


OC1C=CSC1
  O.c1ccsc1   Ea = 2.49 ± 0.02 eV, ΔE = -0.30 ± 0.02 eV
  OC1C=CCS1   Ea = 2.86 ± 0.02 eV, ΔE = +0.01 ± 0.02 eV
  O[C@H]1C[C@H]1C=S   Ea = 2.87 ± 0.09 eV, ΔE = +1.03 ± 0.02 eV
  C/C(O)=C\C=S   Ea = 3.03 ± 0.02 eV, ΔE = +0.24 ± 0.02 eV
  C=C(O)CC=S   Ea = 3.36 ± 0.02 eV, ΔE = +0.66 ± 0.02 eV
  CS/C=C\C=O   Ea = 3.89 ± 0.02 eV, ΔE = +0.35 ± 0.02 eV
  C=CS/C=C\O   Ea = 4.37 ± 0.09 eV, ΔE = +0.70 ± 0.02 eV


S=C1COC(CBr)C=C1Br
  SC1=C(Br)C=C(CBr)OC1   Ea = 2.54 ± 0.03 eV, ΔE = -0.16 ± 0.03 eV
  BrC[C@H]1CC(Br)=C2S[C@H]2O1   Ea = 3.09 ± 0.09 eV, ΔE = +0.85 ± 0.03 eV
  OCC(=S)/C(Br)=C\C=C\Br   Ea = 3.19 ± 0.03 eV, ΔE = +0.56 ± 0.03 eV
  S=C1CO[C@H]2[C@H](Br)[C@H]2[C@@H]1Br   Ea = 3.46 ± 0.03 eV, ΔE = +0.72 ± 0.03 eV


CPC(=O)SS.OC(F)CCBr
  CP[C@](O)(O[C@H](F)CCBr)SS   Ea = 1.88 ± 0.04 eV, ΔE = -0.02 ± 0.04 eV


CNC1(C#CF)CN1O
  CNC(=C=CF)CN=O   Ea = 0.91 ± 0.03 eV, ΔE = -1.15 ± 0.03 eV
  C=NC(O)(C#CF)NC   Ea = 1.54 ± 0.03 eV, ΔE = -1.97 ± 0.03 eV
  CNC1(C#CF)C=N1.O   Ea = 2.73 ± 0.03 eV, ΔE = -0.57 ± 0.03 eV